Computed reactions, easiest found (gas phase, no zero-point energy; reactants and products apart; closed-shell steps only; machine-learned potential)

{
 "reactant": "CC1(S)CCNCC1",
 "reactions_kcal_mol": [
  {
   "product": "CC1=CCNCC1.S",
   "barrier": 68,
   "reaction_energy": 21,
   "error": 1,
   "type": "loss of hydrogen sulfide"
  },
  {
   "product": "CCNCCC(C)=S",
   "barrier": 82,
   "reaction_energy": 17,
   "error": 1
  },
  {
   "product": "CC1(CS)CCNC1",
   "barrier": 87,
   "reaction_energy": 6,
   "error": 1
  },
  {
   "product": "C.S=C1CCNCC1",
   "barrier": 91,
   "reaction_energy": 17,
   "error": 2,
   "type": "loss of methane"
  },
  {
   "product": "C=NCCC(C)(C)S",
   "barrier": 111,
   "reaction_energy": 17,
   "error": 1
  },
  {
   "product": "C[C@@H]1NCC[C@@]1(C)S",
   "barrier": 119,
   "reaction_energy": 3,
   "error": 1
  }
 ]
}

* * *

{
 "reactant": "CC(=O)/C=C(\\C)C(C)(N)O",
 "reactions_kcal_mol": [
  {
   "product": "CC(=O)/C=C(\\C)C(C)=O.N",
   "barrier": 40,
   "reaction_energy": 6,
   "error": 1,
   "type": "loss of ammonia"
  },
  {
   "product": "CC(=N)/C(C)=C/C(C)=O.O",
   "barrier": 54,
   "reaction_energy": 11,
   "error": 1,
   "type": "loss of water"
  },
  {
   "product": "CC(O)=C=C(C)C(C)(N)O",
   "barrier": 70,
   "reaction_energy": 24,
   "error": 1,
   "type": "[1,3] hydrogen shift"
  },
  {
   "product": "C.CC(=O)/C=C(\\C)C(N)=O",
   "barrier": 75,
   "reaction_energy": -5,
   "error": 1,
   "type": "loss of methane"
  },
  {
   "product": "C/C=C/C(C)=O.CC(N)=O",
   "barrier": 76,
   "reaction_energy": -3,
   "error": 2
  },
  {
   "product": "C=C(O)/C(C)=C/C(C)=O.N",
   "barrier": 77,
   "reaction_energy": 16,
   "error": 1,
   "type": "loss of ammonia"
  }
 ]
}

* * *

{
 "reactant": "NC1=C(C[SiH3])C(=C=O)CCO1",
 "reactions_kcal_mol": [
  {
   "product": "[NH2+]=C1OCCC(=C\\[O-])/C1=C\\[SiH3]",
   "barrier": 45,
   "reaction_energy": 18,
   "error": 1,
   "type": "[1,4] hydrogen shift"
  },
  {
   "product": "[NH2+]=C1OCC/C(=C\\[O-])C12C[SiH2]2",
   "barrier": 47,
   "reaction_energy": 43,
   "error": 1
  },
  {
   "product": "N[C@@H]1OCCC(=C=O)[C@]12C[SiH2]2",
   "barrier": 60,
   "reaction_energy": 17,
   "error": 2
  },
  {
   "product": "N=C=C(C[SiH3])C(=C=O)CCO",
   "barrier": 65,
   "reaction_energy": 27,
   "error": 1
  },
  {
   "product": "N[C@@H]1OC[C@@H]2C(=O)C2=C1C[SiH3]",
   "barrier": 72,
   "reaction_energy": 42,
   "error": 1
  }
 ]
}

* * *

{
 "reactant": "C=C(O)COC.CCPNC",
 "reactions_kcal_mol": [
  {
   "product": "CNP[C@@H](C)C[C@@H](O)COC",
   "barrier": 95,
   "reaction_energy": -19,
   "error": 1,
   "type": "addition"
  }
 ]
}

* * *

{
 "reactant": "S=C=C=NC1=CC1",
 "reactions_kcal_mol": [
  {
   "product": "C=CC#[N+]C#C[S-]",
   "barrier": 15,
   "reaction_energy": -33,
   "error": 2,
   "type": "ring opening"
  },
  {
   "product": "C=C=CC(=S)C#N",
   "barrier": 38,
   "reaction_energy": -66,
   "error": 2
  },
  {
   "product": "S=C=CN=C1C=C1",
   "barrier": 48,
   "reaction_energy": -19,
   "error": 2,
   "type": "[1,5] hydrogen shift"
  }
 ]
}

* * *

{
 "reactant": "C/C=C/CNS.COC1=NC1=O",
 "reactions_kcal_mol": [
  {
   "product": "CO[C@@]1(N=C=O)[C@H](C)[C@H]1CNS",
   "barrier": 21,
   "reaction_energy": -45,
   "error": 1
  }
 ]
}

* * *

{
 "reactant": "CCN(C)CNP",
 "reactions_kcal_mol": [
  {
   "product": "CCN(C)C.N=P",
   "barrier": 61,
   "reaction_energy": 24,
   "error": 1
  }
 ]
}

* * *

{
 "reactant": "CC(C)/C(O)=C(\\N)CS",
 "reactions_kcal_mol": [
  {
   "product": "C=C(N)C(=O)C(C)C.S",
   "barrier": 32,
   "reaction_energy": 3,
   "error": 1,
   "type": "loss of hydrogen sulfide"
  },
  {
   "product": "C=C(N)C(O)=C(C)C.S",
   "barrier": 61,
   "reaction_energy": 15,
   "error": 1,
   "type": "loss of hydrogen sulfide"
  },
  {
   "product": "C.C/C=C(\\O)C(=N)CS",
   "barrier": 69,
   "reaction_energy": 13,
   "error": 1,
   "type": "loss of methane"
  },
  {
   "product": "C.C/C=C(/O)C(=N)CS",
   "barrier": 74,
   "reaction_energy": 15,
   "error": 1,
   "type": "loss of methane"
  },
  {
   "product": "CC(C)/C(O)=C(\\[NH3+])[CH-]S",
   "barrier": 75,
   "reaction_energy": 55,
   "error": 1,
   "type": "[1,3] hydrogen shift"
  },
  {
   "product": "CCC.NC(=C=O)CS",
   "barrier": 96,
   "reaction_energy": 25,
   "error": 1
  }
 ]
}

* * *

{
 "reactant": "C[C@@]1(O)OCNC(=O)[C@@]1(C)Cl",
 "reactions_kcal_mol": [
  {
   "product": "CC(=O)C(C)(Cl)C(=O)NCO",
   "barrier": 42,
   "reaction_energy": -1,
   "error": 1
  },
  {
   "product": "C[C@@]1(O)OCN=C(O)[C@@]1(C)Cl",
   "barrier": 46,
   "reaction_energy": 7,
   "error": 1,
   "type": "[1,3] hydrogen shift"
  },
  {
   "product": "C=C1C(=O)NCOC1(C)O.Cl",
   "barrier": 57,
   "reaction_energy": 18,
   "error": 1,
   "type": "loss of hydrogen chloride"
  },
  {
   "product": "C=NC(=O)C(C)(Cl)C(C)(O)O",
   "barrier": 79,
   "reaction_energy": 16,
   "error": 1
  },
  {
   "product": "C[C@H](Cl)[C@](C)(O)OCN=C=O",
   "barrier": 103,
   "reaction_energy": 11,
   "error": 1
  },
  {
   "product": "C[C@@]1(Cl)NCO[C@@]1(C)O.[C-]#[O+]",
   "barrier": 114,
   "reaction_energy": 15,
   "error": 2,
   "type": "loss of carbon monoxide"
  }
 ]
}

* * *

{
 "reactant": "CCC1(OC)CO1",
 "reactions_kcal_mol": [
  {
   "product": "CCC(C=O)OC",
   "barrier": 48,
   "reaction_energy": -14,
   "error": 1
  },
  {
   "product": "C/C=C(\\CO)OC",
   "barrier": 53,
   "reaction_energy": -8,
   "error": 1
  },
  {
   "product": "C/C=C(/CO)OC",
   "barrier": 57,
   "reaction_energy": -5,
   "error": 1
  },
  {
   "product": "C/C=C1/CO1.CO",
   "barrier": 79,
   "reaction_energy": 30,
   "error": 1,
   "type": "loss of methanol"
  },
  {
   "product": "COC1(C)COC1",
   "barrier": 96,
   "reaction_energy": 5,
   "error": 1
  }
 ]
}

* * *

{
 "reactant": "C[BH2-]/[NH+]=C/CSC",
 "reactions_kcal_mol": [
  {
   "product": "CBNCCSC",
   "barrier": 24,
   "reaction_energy": -33,
   "error": 1,
   "type": "[1,3] hydrogen shift"
  },
  {
   "product": "BNC(C)CSC",
   "barrier": 43,
   "reaction_energy": -24,
   "error": 1,
   "type": "[1,3] shift of a group"
  },
  {
   "product": "CB/N=C\\CSC.[H][H]",
   "barrier": 48,
   "reaction_energy": 6,
   "error": 1,
   "type": "loss of hydrogen"
  },
  {
   "product": "C=C[NH2+][BH2-]C.C=S",
   "barrier": 51,
   "reaction_energy": 34,
   "error": 1
  },
  {
   "product": "CBN[C]CSC.[H][H]",
   "barrier": 53,
   "reaction_energy": 48,
   "error": 1,
   "type": "loss of hydrogen"
  },
  {
   "product": "B/N=C\\CSC.C",
   "barrier": 53,
   "reaction_energy": 3,
   "error": 1,
   "type": "loss of methane"
  },
  {
   "product": "C=C=[NH+][BH2-]C.CS",
   "barrier": 89,
   "reaction_energy": 40,
   "error": 1,
   "type": "loss of methanethiol"
  }
 ]
}

* * *

{
 "reactant": "ON1C[C@@H]1[C@@H]1CPO1",
 "reactions_kcal_mol": [
  {
   "product": "C=CC1CN1O.O=P",
   "barrier": 39,
   "reaction_energy": 21,
   "error": 1,
   "type": "retro-[2+2] cycloaddition"
  },
  {
   "product": "C=P.O=CC1CN1O",
   "barrier": 60,
   "reaction_energy": 28,
   "error": 1,
   "type": "retro-[2+2] cycloaddition"
  },
  {
   "product": "C1N=C1C1CPO1.O",
   "barrier": 66,
   "reaction_energy": -12,
   "error": 1,
   "type": "loss of water"
  }
 ]
}